Easiest reactions found, calculated (gas phase, no zero-point energy; products apart; closed-shell steps only; machine-learned potential)

CCCC(=N)N
1. C=C.C=C(N)N; ΔE = 146 ± 2 kJ/mol   barrier 259 ± 2 kJ/mol  (loss of ethylene)
2. CCC=C(N)N; ΔE = 39 ± 2 kJ/mol   barrier 274 ± 2 kJ/mol  ([1,3] hydrogen shift)
3. CCCC#N.N; ΔE = 33 ± 2 kJ/mol   barrier 280 ± 2 kJ/mol  (loss of ammonia)
4. CC1CC1(N)N; ΔE = 97 ± 2 kJ/mol   barrier 317 ± 2 kJ/mol
5. CCC=C=N.N; ΔE = 149 ± 2 kJ/mol   barrier 351 ± 2 kJ/mol  (loss of ammonia)
6. CCC.N=C=N; ΔE = 92 ± 2 kJ/mol   barrier 404 ± 2 kJ/mol
7. CCC.N#CN; ΔE = 78 ± 2 kJ/mol   barrier 441 ± 2 kJ/mol

N=C(N)CCCO
1. NC1(N)CCCO1; ΔE = -7 ± 2 kJ/mol   barrier 164 ± 2 kJ/mol
2. N.N=C1CCCO1; ΔE = 26 ± 2 kJ/mol   barrier 237 ± 2 kJ/mol  (loss of ammonia)
3. N.N#CCCCO; ΔE = 39 ± 2 kJ/mol   barrier 276 ± 2 kJ/mol  (loss of ammonia)
4. NC(N)=CCCO; ΔE = 41 ± 2 kJ/mol   barrier 290 ± 2 kJ/mol  ([1,3] hydrogen shift)
5. C=CCC(=N)N.O; ΔE = 56 ± 2 kJ/mol   barrier 311 ± 2 kJ/mol  (loss of water)
6. C=O.CCC(=N)N; ΔE = 87 ± 2 kJ/mol   barrier 399 ± 9 kJ/mol  (loss of formaldehyde)
7. CCCO.N=C=N; ΔE = 101 ± 2 kJ/mol   barrier 418 ± 2 kJ/mol

C[C@]1(N)CC[C@H]1C#CO
1. CC(=N)CCC=C=CO; ΔE = -61 ± 3 kJ/mol   barrier 135 ± 3 kJ/mol
2. CC(=N)CCCC#CO; ΔE = -35 ± 3 kJ/mol   barrier 338 ± 3 kJ/mol